Computed reactions, easiest found (gas phase, no zero-point energy; relative to separate molecules; machine-learned potential, ±3 kJ/mol)

# CC#CPO.OC1C/C1=N/Br
→ C/C(=C\PO)OC1C/C1=N/Br: activation energy 204 kJ/mol, ΔE -119 kJ/mol
→ C/C=C(\PO)N(Br)C1=C(O)C1: activation energy 208 kJ/mol, ΔE -42 kJ/mol